[R]c1ccco1 with hydrogen fluoride (addition): calculated barriers for 8 substituents R (gas phase, electronic energies; relative to separate molecules; lowest routes found; ±3 kJ/mol)

R = carbamoyl: F.NC(=O)c1ccco1 → NC(=O)C1=CCC(F)O1

barrier, kJ/mol
F.O=C(O)c1ccco1 → O=C(O)C1=CCC(F)O1: 213
F.NCc1ccco1 → NCC1=CCC(F)O1: 206
CC(=O)Nc1ccco1.F → CC(=O)NC1=CCC(F)O1: 206
C=CCc1ccco1.F → C=CCC1=CCC(F)O1: 202
F.NC(=O)c1ccco1 → NC(=O)C1=CCC(F)O1: 210
C=Cc1ccco1.F → C=CC1=CCC(F)O1: 204
F.O=C(O)Cc1ccco1 → O=C(O)CC1=CCC(F)O1: 201
F.Nc1ccco1 → NC1=CCC(F)O1: 201